Easiest reactions found, calculated (gas phase, electronic energies; reactants and products apart; closed-shell steps only)

product, reaction energy, barrier (kcal/mol)

From CC/C=C\C=O.N
CC/C=C\C(N)O	-6.7 ± 0.5	35.0 ± 0.5  (addition)
CCC(N)CC=O	-14.0 ± 0.5	43.3 ± 0.5  (addition)
CCCC(N)C=O	-14.1 ± 0.5	62.8 ± 0.5  (addition)

From CP(C)CN
C=P(C)(C)N	+7.9 ± 0.4	77.1 ± 0.4  ([1,2] shift of a group)
C.C=PCN	+28.6 ± 0.3	81.6 ± 2.0  (loss of methane)
C.CP1CN1	+21.0 ± 0.3	90.6 ± 0.3  (loss of methane)
CP(C)C=N.[H][H]	+30.6 ± 0.3	107.0 ± 0.3  (loss of hydrogen)
C=PC.CN	+29.8 ± 0.3	109.7 ± 0.4  (loss of methylamine)

From C=CC=O.c1c[nH]cn1
O=C[C@H]1C[C@H]2C=N[C@@H]1N2	-4.2 ± 0.6	24.2 ± 0.6  ([4+2] cycloaddition)
C=C[C@H]1O[C@H]2N=C[C@@H]1N2	+14.1 ± 0.6	31.5 ± 0.6  ([4+2] cycloaddition)
C=C[C@H](O)[C@@H]1C=NC=N1	+2.6 ± 0.6	34.8 ± 0.6  (addition)
O=C=CCN1C=CNC1	+19.4 ± 0.6	43.3 ± 0.7  (addition)
C[C@H](C=O)[C@@H]1C=NC=N1	-8.1 ± 0.6	47.1 ± 0.6  (addition)
C[C@H](C=O)[C@H]1C=NC=N1	-6.8 ± 0.6	49.4 ± 0.6  (addition)
C=CC(=O)C1C=NCN1	+1.1 ± 0.6	52.3 ± 0.6  (addition)
C=CC(=O)C1N=CCN1	+0.3 ± 0.6	52.8 ± 0.7  (addition)
C=C(C=O)C1N=CCN1	+4.0 ± 0.6	56.7 ± 0.7  (addition)
C=C(C=O)C1C=NCN1	+2.2 ± 0.6	59.5 ± 0.6  (addition)

From BO.C=CCN
NCCCBO	-33.7 ± 0.4	12.2 ± 0.4  (addition)
CC(BO)CN	-37.6 ± 0.4	14.1 ± 0.4  (addition)
BOC(C)CN	-19.1 ± 0.4	49.6 ± 0.4  (addition)

From NC/C=C\C=O
N/C=C/C=C\O	-0.4 ± 0.4	29.8 ± 0.4  ([1,5] hydrogen shift)
OC1C=CCN1	-6.7 ± 0.4	32.6 ± 0.4
O/C=C\C1CN1	+12.3 ± 0.4	33.8 ± 0.4
N[C@H]1C[C@H]1C=O	+2.4 ± 0.4	55.0 ± 0.4
N/C=C/C1CO1	+16.5 ± 0.4	60.4 ± 0.4
O=CCC1CN1	+10.5 ± 0.4	66.6 ± 0.4
N/C=C/CC=O	-4.3 ± 0.4	67.7 ± 0.4  ([1,3] hydrogen shift)
C=CCNC=O	-13.4 ± 0.4	71.0 ± 0.4

From C#[N+][O-].N#Cc1ccc(/C=C\C=O)cc1
N#Cc1ccc([C@H]2ON=C[C@H]2C=O)cc1	-40.4 ± 1.1	11.8 ± 1.1  ([3+2] cycloaddition)
N#Cc1ccc(C2C=COC=NO2)cc1	-21.3 ± 1.1	29.4 ± 1.1  ([4+3] cycloaddition)

From C=CC(=C)OC.O=C/C=C\C=O
C=C(OC)[C@H]1C[C@@H](C=O)C=CO1	-27.9 ± 0.5	22.3 ± 0.5  ([4+2] cycloaddition)
COC1=CCC(/C=C\C=O)OC1	-24.8 ± 0.5	28.3 ± 0.5  ([4+2] cycloaddition)
C/C=C(\CC(=O)/C=C\C=O)OC	-27.4 ± 0.5	37.9 ± 0.6  (addition)

From C=[N+](C)[O-].O=C/C=C\c1ccc(F)cc1
CN1C[C@H]2C=C(/C=C\C=O)C=C[C@@]2(F)O1	-7.9 ± 1.1	27.0 ± 1.1  (cycloaddition)
CN(O)CC(=O)/C=C\c1ccc(F)cc1	-23.8 ± 1.1	35.5 ± 1.1  (addition)